Loss of ethane, calculated reaction energy (electronic energies, gas phase; products apart; closed-shell steps only)

reaction energy in kcal/mol
- CCC(=O)C(CO)CCN → CC.O=C1NCCC1CO: -6.0 ± 0.7
- CCC(C)(O)CC → CC.CCC(C)=O: +8.6 ± 0.3
- CCOC(O)(CC)CN → CC.CCOC(=O)CN: +0.6 ± 0.6
- BC1(NC(C)(CC)CC)CC1 → BC1(/N=C(/C)CC)CC1.CC: +12.6 ± 0.8
- CC=C=C(CC)NC(=O)CC → CC.CC=C=C(CC)N=C=O: +16.5 ± 0.8
- CCC[C@@H](C)[C@H](C=S)CC → CC.CCCC(C)C=C=S: +21.4 ± 0.7